Calculated reactions, lowest barriers found (gas phase, electronic energies; products apart; machine-learned potential)

From C=NCC(C=S)NCN
- C=NCS/C=C\NCN: ΔE = -2.5 ± 0.6 kcal/mol, activation energy 29.5 ± 0.7 kcal/mol  ([3,3] sigmatropic shift)
- C=NC/C=C/S.N=CN: ΔE = +5.3 ± 0.6 kcal/mol, activation energy 38.8 ± 0.6 kcal/mol
- C=NC.NC/N=C/C=S: ΔE = +18.1 ± 0.6 kcal/mol, activation energy 46.6 ± 0.6 kcal/mol
- C=NCC(C=S)N=C.N: ΔE = +15.1 ± 0.6 kcal/mol, activation energy 54.0 ± 0.6 kcal/mol  (loss of ammonia)
- C=N.C=NCC(N)C=S: ΔE = +19.0 ± 0.6 kcal/mol, activation energy 62.6 ± 0.6 kcal/mol

* * *

From CC(=O)/C(=C/F)CO
- CC1=C(CO)C(F)O1: ΔE = +22.5 ± 0.6 kcal/mol, activation energy 45.8 ± 0.6 kcal/mol  (ring closure (ring of 4))
- C=O.CC(O)=C=CF: ΔE = +48.3 ± 0.6 kcal/mol, activation energy 53.4 ± 0.6 kcal/mol  (loss of formaldehyde)
- C=C(C(C)=O)C(O)F: ΔE = -9.0 ± 0.6 kcal/mol, activation energy 66.8 ± 0.6 kcal/mol  ([1,3] shift of a group)
- C=C(O)/C(=C/F)CO: ΔE = +12.9 ± 0.6 kcal/mol, activation energy 70.4 ± 0.6 kcal/mol  ([1,3] hydrogen shift)
- CC(=O)C1(CF)CO1: ΔE = +13.6 ± 0.6 kcal/mol, activation energy 83.7 ± 0.6 kcal/mol
- C=O.CC(=O)/C=C/F: ΔE = +21.8 ± 0.6 kcal/mol, activation energy 95.2 ± 0.6 kcal/mol  (loss of formaldehyde)

* * *

From C=C(C)C(=C)C(N)CC
- CCC(N)C1=C(C)CC1: ΔE = +4.9 ± 0.6 kcal/mol, activation energy 41.8 ± 0.6 kcal/mol  (ring closure (ring of 4))
- C=C=C(C)C.CCC=N: ΔE = +29.2 ± 0.6 kcal/mol, activation energy 61.0 ± 0.6 kcal/mol
- C=C(C)[C@]1(C)[C@H](C)[C@H]1N: ΔE = +6.2 ± 0.6 kcal/mol, activation energy 70.4 ± 2.1 kcal/mol